Calculated reactions, lowest barriers found (electronic energies, gas phase; products apart; ±0.6 kcal/mol)

{
  "reactant": "NS[C@@]1(O)CCC[C@H]1N",
  "reactions_kcal_mol": [
    {
      "product": "NC1CCCC1=O.NS",
      "barrier": 48.6,
      "reaction_energy": 14.5
    },
    {
      "product": "CCCC(N)C(=O)SN",
      "barrier": 82.3,
      "reaction_energy": -1.6
    },
    {
      "product": "NCCCCC(=O)SN",
      "barrier": 93.2,
      "reaction_energy": 0.2
    },
    {
      "product": "CCCC(O)(C=N)SN",
      "barrier": 102.6,
      "reaction_energy": 11.6
    }
  ]
}